Calculated relative energies of isomers, kcal/mol (gas phase, electronic energies; best shapes found)

COC(C)(O)c1cccs1 < CO[C@@]1(C)O[C@@]12C=CCS2 < CO[C@@]1(C)O[C@@]12CC=CS2
0.0, 30.5 ± 0.7, 30.8 ± 0.7

---

COC(O)CCC=O < COC(O)/C=C/CO < CO[C@@H](O)C[C@@H]1CO1
0.0, 15.1 ± 0.3, 22.1 ± 0.3

---

C/C=C/[C@@H](Cl)[C@H](P)C=O < C/C=C\[C@@H](Cl)[C@H](P)C=O < C=C[C@@H]1OC[C@@H](P)[C@@H]1Cl < C=C/C=C(/Cl)C(P)CO < C=C[C@H](O)[C@@H](Cl)C(=C)P < C=C=C[C@@H](Cl)[C@H](P)CO
0.0, 0.2 ± 0.6, 3.9 ± 0.6, 10.5 ± 0.6, 12.3 ± 0.6, 25.6 ± 0.6

---

COC(O)(CN)CS(C)(=O)=O < C=S(=O)(O)CC(O)(CN)OC < COC(O)(C=S(C)(=O)O)CN < COC1(O)CNS(C)(=O)(O)C1
0.0, 47.2 ± 0.8, 47.7 ± 0.8, 50.7 ± 0.8

---

CC[C@@H]1C[C@H](O)C(C)=C1C < CCC1=C(C)[C@@H](C)[C@@H](O)C1 < CC/C(C)=C(C)\C(C)=C\O < C=C(CC)C(C)/C(C)=C/O
0.0, 1.0 ± 0.4, 18.8 ± 0.4, 19.4 ± 0.4

---

CCC1(C=N)CCCC1 < C=CCC/C(=C\N)CC < C=CCC(N)C(=C)CC
0.0, 17.5 ± 0.6, 20.7 ± 0.6

---

N=C(C/C=C\C=O)NC(Br)Br < BrC(Br)NC1=NOCC=CC1 < BrC(Br)/N=C1\CC=CCON1 < BrC(Br)=N[C@@]12CC[C@@H]1CON2
0.0, 34.1 ± 0.8, 36.6 ± 0.8, 44.9 ± 0.8

---

C#C/C(C=S)=C\S < C#CC1(C=S)CS1 < C#CC(C=S)C=S < C1=CSC2CSC=12
0.0, 8.2 ± 0.5, 14.2 ± 0.5, 26.5 ± 0.6

---

C=NCCN(C)C(C)N < CC1NN(C)CCN1C < C/C=N/N(C)CCNC
0.0, 3.5 ± 0.6, 14.6 ± 0.7

---

COC1SCCC1=S < C=C1SCSC1OC < CO/C=C1\CSCS1 < CO/C=C(\C)SC=S < CO/C=C(/C)SC=S < C=C(C=S)SCOC < C=C=C(OC)SCS
0.0, 2.6 ± 0.6, 3.5 ± 0.6, 10.6 ± 0.6, 13.7 ± 0.6, 20.9 ± 0.6, 35.2 ± 0.6